Loss of methane, calculated (electronic energies, gas phase; products apart; closed-shell steps only; from a machine-learned potential)

reaction energy, barrier in kcal/mol
COCC(N)(C#N)C(F)(F)F | C.N#CC(N)(C=O)C(F)(F)F | 2.2 ± 0.8 | 106.0 ± 0.8
CC/C(C)=C/C(C)(O)PC | C.C=C(/C=C(/O)PC)CC | 17.2 ± 0.7 | 79.4 ± 0.7
CC[C@]1([SiH3])[C@@H](C)[C@@]1(C)O | C.CC[C@@]1([SiH3])C(=O)[C@@H]1C | 21.5 ± 0.6 | 94.9 ± 0.6
CC(=O)CC(N)(C#N)C(N)=O | C.N#CC1(N)CC(=O)NC1=O | 5.0 ± 0.8 | 89.7 ± 0.8
CS[C@]1(C)COC[C@H]1C | C.CSC1=COCC1C | 15.4 ± 0.6 | 88.9 ± 2.1
C[BH-]1CC(C(C)(O)S)[NH2+]1 | C.C[BH-]1CC(C(=O)S)[NH2+]1 | 4.3 ± 0.6 | 87.4 ± 0.7